Partners for CC(=O)OC(=O)CBr: lowest calculated barriers found (gas phase, electronic energies; reactants and products apart; from a machine-learned potential, ±0.8 kcal/mol)

barrier and reaction energy in kcal/mol
hydroxyborane → CC=O.O=C(CBr)OBO   8.5   -33.1
hydrogen bromide → CC(=O)O.O=C(Br)CBr   9.2   -2.9
formic acid → CC(O)(OC=O)OC(=O)CBr   12.6   -2.1
methanethiol → CSC(C)=O.O=C(O)CBr   20.9   -8.9
formonitrile oxide → CC(=O)O/C=N\OC(=O)CBr   26.9   -31.0
cyclopentadiene → CC(=O)[C@H]1CC=C[C@H]1OC(=O)CBr   34.1   -15.1
pyrrole → C1=CCN=C1.C=C(O)OC(=O)CBr   40.9   +35.0
nitrone → CC(=O)OC(=O)CON(C)CBr   45.3   -15.5